[R]CS(=O)(=O)Cl with hydroxylamine (addition): calculated barriers against R (electronic energies, gas phase; relative to separate molecules; closed-shell steps only; lowest routes found; from a machine-learned potential, ±0.6 kcal/mol)

R = cyano: N#CCS(=O)(=O)Cl.NO → N#CCS(=O)(O)(Cl)ON

barrier, reaction energy (kcal/mol)
fluoro: 40, 32
allyl: 40, 31
tert-butyl: 41, 32
chloro: 41, 32
4-(trifluoromethyl)phenyl: 42, 29
bromo: 42, 30
cyano: 42, 28
silyl: 43, 31
methoxy: 44, 31
H: 52, 35